Computed reactions, easiest found (electronic energies, gas phase; relative to separate molecules; machine-learned potential, ±0.8 kcal/mol)

Reactions of C[C@H]1C2=C(F)[C@@H]21.O=C(Cl)NCS

| product | reaction energy (kcal/mol) | barrier (kcal/mol) |
|---|---|---|
| C[C@@H]1C=C(F)[C@H]1SCNC(=O)Cl | -75 | 1 |
| CC1=C2[C@@H]1[C@@]2(F)[C@@](O)(Cl)NCS | +1 | 41 |
| C[C@@H]1C=C(F)[C@@H]1N(CS)C(=O)Cl | -68 | 43 |

* * *

Reactions of C=CC1(C)CN1.CC(C)S

| product | reaction energy (kcal/mol) | barrier (kcal/mol) |
|---|---|---|
| CC(C)SCCC1(C)CN1 | -22 | 45 |